Easiest reactions found, calculated (electronic energies, gas phase; reactants and products apart)

C=C=C1CNCC(=C=S)N1C

| product | barrier (kcal/mol) | reaction energy (kcal/mol) | kind |
|---|---|---|---|
| C/N=C1/CNCC#CCC1=S | 52.4 ± 0.8 | 0.1 ± 0.8 | [3,3] sigmatropic shift |
| C=C=C1C=[NH+]C/C(=C\[S-])N1C | 61.8 ± 0.8 | 15.8 ± 2.2 | [1,5] hydrogen shift |
| C=C1C(=S)[C@]23CNC[C@@]12N3C | 67.9 ± 0.8 | 2.6 ± 0.8 |  |

C#CCSC#N.CSC#CCCl

| product | barrier (kcal/mol) | reaction energy (kcal/mol) | kind |
|---|---|---|---|
| C=C(CSC#N)C(=C=CCl)SC | 34.0 ± 0.8 | -46.9 ± 0.8 | addition |

C/C=N/[C@](C)(CCC)[C@@H](N)S

| product | barrier (kcal/mol) | reaction energy (kcal/mol) | kind |
|---|---|---|---|
| C/C=N/C(C)(C=N)CCC.S | 42.0 ± 0.8 | 16.3 ± 0.8 | loss of hydrogen sulfide |